Calculated reactions, lowest barriers found (gas phase, no zero-point energy; reactants and products apart; machine-learned potential)

reaction, barrier, reaction energy (kJ/mol)
CC1(C)OC2NN21>>CC(C)=NNC=O  135 ± 2  -188 ± 2
CC1(C)OC2NN21>>CC1(C)[N-][NH+]=CO1  172 ± 9  -42 ± 2
CC1(C)OC2NN21>>CC1(C)NC(=N)O1  173 ± 9  -214 ± 2
CC1(C)OC2NN21>>C1=NN1.CC(C)=O  224 ± 2  76 ± 2
CC1=C(F)CN1.CON=C=CO>>CO/N=C1/[C@H](O)[C@@]2(C)NC[C@@]12F  28 ± 4  -194 ± 4